Easiest calculated reactions found for N#CC1C=CCC1, by partner (electronic energies, gas phase; relative to separate molecules; ±0.7 kcal/mol)

formonitrile oxide: N#C[C@H]1CC[C@@H]2ON=C[C@H]12, barrier 11.4 kcal/mol, ΔE -48.0 kcal/mol
phosphaethene: CPC1C=C(C#N)CC1, barrier 15.9 kcal/mol, ΔE -32.8 kcal/mol
N,N-dimethylvinylamine: CC(N=C=C1C=CCC1)N(C)C, barrier 29.0 kcal/mol, ΔE 3.2 kcal/mol
imidazole: N#C[C@H]1CC[C@H]2[C@@H]1[C@@H]1N=C[C@H]2N1, barrier 29.4 kcal/mol, ΔE -8.6 kcal/mol
pyridine: N#C[C@H]1CC[C@@H]2[C@@H]3C=C[C@@H](N=C3)[C@@H]21, barrier 29.5 kcal/mol, ΔE -6.7 kcal/mol
acetic acid: CC(=O)O[C@H]1CCC[C@@H]1C#N, barrier 34.2 kcal/mol, ΔE -15.1 kcal/mol
hydrogen chloride: N=C(Cl)C1C=CCC1, barrier 34.3 kcal/mol, ΔE -4.7 kcal/mol
phosphine: N#C[C@H]1CC[C@H](P)C1, barrier 46.0 kcal/mol, ΔE -23.4 kcal/mol
dimethylamine: CN(C)[C@H]1CCC[C@@H]1C#N, barrier 48.2 kcal/mol, ΔE -20.1 kcal/mol
water: N=C(O)C1C=CCC1, barrier 54.2 kcal/mol, ΔE -9.8 kcal/mol